Computed reactions, easiest found (gas phase, electronic energies; products apart; ±0.8 kcal/mol)

Start: C=C=C(ON)C(C)(C)C(=C)C
→ C=C1C[C@@]2(C)C(C)(C)[C@@]12ON: Ea = 32.2 kcal/mol   ΔE = -3.2 kcal/mol
→ C=C(C)C(C)(C)C#CC.N=O: Ea = 46.7 kcal/mol   ΔE = 21.4 kcal/mol
→ C=C(C)C(=C)C.CC#CON: Ea = 61.8 kcal/mol   ΔE = 29.0 kcal/mol
→ C#CC.C=CC(ON)=C(C)C: Ea = 65.5 kcal/mol   ΔE = 20.5 kcal/mol
→ C=C=C1ONCC(C)C1(C)C: Ea = 77.4 kcal/mol   ΔE = -14.1 kcal/mol